Computed reactions and their energies (gas phase, electronic energies; reactants and products apart; closed-shell steps only)

product, reaction energy (kJ/mol)

C#CNCN=S.C=C1CC(N)=N1
CC1(C=C=NCN=S)CC(N)=N1	-171 ± 9  (addition)

CSC(=N)N=O
CSC#N.N=O	+66 ± 2
C=[S+]C(=N)[N-]O	+146 ± 9  ([1,5] hydrogen shift)
CNC(=S)N=O	-23 ± 2  ([1,3] shift of a group)

CNC(C)(C)C1(O)CC1
CCC(=O)C(C)(C)NC	-88 ± 3
COC1(C(C)(C)N)CC1	+25 ± 3
CNC(C)(C)C1=CC1.O	+157 ± 3  (loss of water)
CNC(C)C.O=C1CC1	+125 ± 3
C.C/N=C(\C)C1(O)CC1	+43 ± 3  (loss of methane)

C=N[C@H]1C[C@]1(Cl)SC
CSC1(Cl)C=NCC1	-124 ± 2  ([1,3] shift of a group)
C=N/C=C(\CCl)SC	-50 ± 2
C=NC1C[C-]1[S+](C)Cl	+148 ± 2  ([1,2] shift of a group)
C=NC(C)CC(=S)Cl	-67 ± 2

C[C@H](O)[C@@H](C)C(C)(C)S
C=C(C)[C@H](C)[C@H](C)O.S	+73 ± 3  (loss of hydrogen sulfide)
CC(C)=C(C)C(C)O.S	+77 ± 3  (loss of hydrogen sulfide)
C=CC(C)C(C)(C)S.O	+55 ± 3  (loss of water)
C/C=C(/C)C(C)(C)S.O	+60 ± 3  (loss of water)
CC(C)=S.CCC(C)O	+68 ± 3
CC=O.CCC(C)(C)S	+47 ± 3  (loss of acetaldehyde)
CCC(C)(O)C(C)(C)S	-16 ± 3

Cl[C@H]1BO[C@H]1Br.NSC1=CC1
C=C/C(=[S+]/N)[BH-]1OC(Br)C1Cl	-157 ± 3
NS[C@]12BO[C@@H](Br)[C@@H](Cl)[C@H]1C2	-311 ± 3
OB[C@H](Cl)[C@H](Br)NSC1=CC1	-159 ± 3